Calculated barriers for different R in [R]CN=C=O with silane (addition) (gas phase, electronic energies; relative to separate molecules; lowest routes found)

R = aminomethyl: NCCN=C=O.[SiH4] → NCCN([SiH3])C=O

barrier, kcal/mol
CC(C)CN=C=O.[SiH4] → CC(C)CN([SiH3])C=O: 32.2 ± 0.6
O=C=NCOC(F)(F)F.[SiH4] → O=CN([SiH3])COC(F)(F)F: 32.5 ± 0.7
CN(C)CN=C=O.[SiH4] → CN(C)CN([SiH3])C=O: 34.1 ± 0.6
CN=C=O.[SiH4] → CN([SiH3])C=O: 31.3 ± 0.4
CP(C)CN=C=O.[SiH4] → CP(C)CN([SiH3])C=O: 31.7 ± 0.6
CC(=O)CCN=C=O.[SiH4] → CC(=O)CCN([SiH3])C=O: 32.0 ± 0.6
O=C=NCCCl.[SiH4] → O=CN([SiH3])CCCl: 32.0 ± 0.5
O=C=NCS.[SiH4] → O=CN([SiH3])CS: 31.7 ± 0.5
C=CCN=C=O.[SiH4] → C=CCN([SiH3])C=O: 31.8 ± 0.5
NCCN=C=O.[SiH4] → NCCN([SiH3])C=O: 31.5 ± 0.5
CC(=O)NCN=C=O.[SiH4] → CC(=O)NCN([SiH3])C=O: 32.8 ± 0.6
NCN=C=O.[SiH4] → NCN([SiH3])C=O: 31.7 ± 0.4
O=C=NCC(F)(F)F.[SiH4] → O=CN([SiH3])CC(F)(F)F: 31.3 ± 0.7
O=C=NCF.[SiH4] → O=CN([SiH3])CF: 32.1 ± 0.5
O=C=NCCCO.[SiH4] → O=CN([SiH3])CCCO: 31.4 ± 0.6